Easiest reactions found, calculated (gas phase, electronic energies; relative to separate molecules; machine-learned potential, ±0.6 kcal/mol)

Reactions of N#C/C=C\C=O.O=[O+][O-]

| product | barrier (kcal/mol) | reaction energy (kcal/mol) | kind |
|---|---|---|---|
| N#C[C@H]1OOO[C@H]1C=O | 7.6 | -44.5 | [3+2] cycloaddition |